Lowest calculated barriers found (gas phase, electronic energies; reactants and products apart; machine-learned potential)

{
  "reactant": "CP(C)CC(=O)Cl.c1ccoc1",
  "reactions_kcal_mol": [
    {
      "product": "CP(C)C[C@@]1(Cl)O[C@@H]2C=C[C@H]1O2",
      "barrier": 34,
      "reaction_energy": 13,
      "error": 1,
      "type": "[4+2] cycloaddition"
    },
    {
      "product": "CP(C)CC(=O)[C@@H]1C=CO[C@@H]1Cl",
      "barrier": 42,
      "reaction_energy": 0,
      "error": 1
    },
    {
      "product": "CP(C)CC(=O)c1ccoc1.Cl",
      "barrier": 48,
      "reaction_energy": -3,
      "error": 1
    },
    {
      "product": "CP(C)[C@@H](C(=O)Cl)[C@@H]1C=CCO1",
      "barrier": 57,
      "reaction_energy": -2,
      "error": 1,
      "type": "addition"
    },
    {
      "product": "CP(CC(=O)Cl)CC1C=CCO1",
      "barrier": 67,
      "reaction_energy": -2,
      "error": 1,
      "type": "addition"
    }
  ]
}

* * *

{
  "reactant": "C=C(C)OC(C)(C=N)OC",
  "reactions_kcal_mol": [
    {
      "product": "C=C1C[C@@H](N)[C@@](C)(OC)O1",
      "barrier": 50,
      "reaction_energy": -20,
      "error": 1
    },
    {
      "product": "COC(C)(C=N)CC(C)=O",
      "barrier": 56,
      "reaction_energy": -14,
      "error": 2,
      "type": "[1,3] shift of a group"
    },
    {
      "product": "CC(C)=O.COC(C)=C=N",
      "barrier": 60,
      "reaction_energy": 18,
      "error": 1,
      "type": "loss of acetone"
    },
    {
      "product": "C=C(C)O.COC(C)=C=N",
      "barrier": 74,
      "reaction_energy": 29,
      "error": 1
    },
    {
      "product": "CC(=O)C=N.CCC(C)=O",
      "barrier": 77,
      "reaction_energy": -17,
      "error": 1
    },
    {
      "product": "CO[C@@]1(C)C=NC[C@@H](C)O1",
      "barrier": 100,
      "reaction_energy": -15,
      "error": 1
    }
  ]
}

* * *

{
  "reactant": "C=N/C=C/N(N)CN",
  "reactions_kcal_mol": [
    {
      "product": "C=NC/C=[N+](\\[NH-])CN",
      "barrier": 43,
      "reaction_energy": 15,
      "error": 1,
      "type": "[1,4] hydrogen shift"
    },
    {
      "product": "C=N.C=NC/C=N\\N",
      "barrier": 46,
      "reaction_energy": 20,
      "error": 1
    },
    {
      "product": "C/N=C/C1NN1CN",
      "barrier": 97,
      "reaction_energy": 9,
      "error": 1
    }
  ]
}